Lowest calculated barriers found (gas phase, no zero-point energy; products apart; ±0.6 kcal/mol)

{
 "reactant": "CC(C)(F)/N=N\\C1CO1",
 "reactions_kcal_mol": [
  {
   "product": "C=O.[CH]/N=N/C(C)(C)F",
   "barrier": 35.1,
   "reaction_energy": 16.8,
   "type": "retro-[2+1] cycloaddition"
  }
 ]
}